[R]CC[N+](C)(C)[O-]: computed barriers against R (gas phase, electronic energies; lowest routes found; machine-learned potential, ±0.6 kcal/mol)

R = 2-oxopropyl: CC(=O)CCC[N+](C)(C)[O-] → CC(=O)CCC(O)N(C)C

| R | barrier (kcal/mol) | reaction energy (kcal/mol) |
|---|---|---|
| mercapto | 43.2 | -47.2 |
| 4-pyridyl | 44.4 | -46.7 |
| bromo | 44.5 | -47.4 |
| allyl | 44.5 | -45.9 |
| chloromethyl | 44.7 | -46.6 |
| methyl | 44.8 | -46.7 |
| cyclobutyl | 45.0 | -46.3 |
| isopropyl | 45.1 | -45.9 |
| methoxymethyl | 45.3 | -45.5 |
| chloro | 45.3 | -47.1 |
| isopropenyl | 45.6 | -47.3 |
| trimethylsilyl | 45.7 | -45.4 |
| ethyl | 45.8 | -46.7 |
| oxiranyl | 46.3 | -46.9 |
| 2-oxopropyl | 47.2 | -46.0 |
| fluoro | 47.5 | -45.7 |
| hydroxymethyl | 48.7 | -44.1 |
| acetyl | 50.4 | -45.3 |
| hydroxy | 50.4 | -42.4 |